Computed reactions and barriers (electronic energies, gas phase; products apart; closed-shell steps only; machine-learned potential, ±0.5 kcal/mol)

reactant: OC1=[C:3]([CH2:2][NH2:1])[CH2:4]1
product: OC(=[C:3]=[CH2:2])[CH2:4][NH2:1]
bonds: broken N1–C2, C3–C4; formed N1–C4
barrier: 49.4 kcal/mol
reaction energy: -20.8 kcal/mol

reactant: N[CH2:1]C1=C([OH:2])C1
product: N/[CH:1]=C1/CC1=[O:2].[H:3][H:4]
bonds: broken C1–H3, O2–H4; formed H3–H4
barrier: 56.7 kcal/mol
reaction energy: 13.5 kcal/mol

reactant: NCC1=[C:1]([OH:2])[CH2:3]1
product: NCC(=[C:1]=[O:2])[CH3:3]
bonds: broken C1–C3, O2–H4; formed C3–H4
barrier: 57.0 kcal/mol
reaction energy: -40.5 kcal/mol

reactant: NC[C:1]1=C([OH:2])C1
product: NC[CH:1]1CC1=[O:2]
bonds: broken O2–H3; formed C1–H3
barrier: 67.1 kcal/mol
reaction energy: -21.0 kcal/mol

reactant: OC1=C([CH2:2][NH2:1])[CH2:3]1
product: OC1=[CH:3]C1=[CH2:2].[NH3:1]
bonds: broken N1–C2, C3–H4; formed N1–H4
barrier: 71.8 kcal/mol
reaction energy: 15.2 kcal/mol

reactant: OC1=[C:3]([CH2:2][NH2:1])C1
product: OC1=[CH:3]C1.[NH:1]=[CH2:2]
bonds: broken N1–H4, C2–C3; formed C3–H4
barrier: 83.8 kcal/mol
reaction energy: 24.6 kcal/mol

reactant: C[C@@H]1[C@@H](N)C[O:1][C@H:2]1[NH2:3]
product: C[C@H]([C@@H](N)C[OH:1])[CH:2]=[NH:3]
bonds: broken O1–C2, N3–H4; formed O1–H4
barrier: 55.0 kcal/mol
reaction energy: 9.6 kcal/mol

reactant: C[C@H:1]1[C@H](N)OC[C@@H:2]1[NH2:3]
product: C[C:1]1=[CH:2]COC1N.[NH3:3]
bonds: broken C1–H4, C2–N3; formed N3–H4
barrier: 72.8 kcal/mol
reaction energy: 12.3 kcal/mol

reactant: C[C@H]1[C@H](N)[O:3][CH2:2][C@@H:1]1N
product: C[C@@H]([C@H](N)[OH:3])[C:1](N)=[CH2:2]
bonds: broken C1–H4, C2–O3; formed O3–H4
barrier: 89.7 kcal/mol
reaction energy: 2.1 kcal/mol

reactant: C[C@H]1[C@H](N)O[CH2:3][C@@H:1]1[NH2:2]
product: C[C@@H]([C@H](N)O[CH3:3])[CH:1]=[NH:2]
bonds: broken C1–C3, N2–H4; formed C3–H4
barrier: 98.4 kcal/mol
reaction energy: 14.8 kcal/mol

reactant: C[C@H:1]1[C@H](N)OC[C@@H:2]1[NH2:3]
product: C[CH2:1]C(N)OC[CH:2]=[NH:3]
bonds: broken C1–C2, N3–H4; formed C1–H4
barrier: 100.4 kcal/mol
reaction energy: 15.0 kcal/mol

reactant: C[NH:1][C@@:2]1(Cl)[C@H](F)[O:3]1
product: C/[N:1]=[C:2](\Cl)C(F)[OH:3]
bonds: broken N1–H4, C2–O3; formed O3–H4
barrier: 15.7 kcal/mol
reaction energy: -23.6 kcal/mol

reactant: C[NH:1][C@:2]1([Cl:3])O[C@H]1F
product: C/[N:1]=[C:2]1/OC1F.[ClH:3]
bonds: broken N1–H4, C2–Cl3; formed Cl3–H4
barrier: 38.2 kcal/mol
reaction energy: 19.5 kcal/mol

reactant: CN[C@:1]1([Cl:2])[O:3][C@H:4]1F
product: CN[C:1](=[O:3])[CH:4](F)[Cl:2]
bonds: broken C1–Cl2, O3–C4; formed Cl2–C4
barrier: 41.5 kcal/mol
reaction energy: -35.5 kcal/mol